Calculated reaction path (electronic energies, gas phase; ±3 kJ/mol)

C/C(=C/O)C(S)(ON)C(=N)Br → C/C(=C/O)C(=S)C(=N)Br.NO

Reactant (Å):
C 1.477 1.319 0.681
C 0.185 0.582 0.928
C -0.565 0.939 1.985
O -1.762 0.492 2.412
C -0.167 -0.442 -0.131
S -1.347 -1.765 0.397
O 1.064 -1.027 -0.491
N 1.037 -1.976 -1.554
C -0.802 0.304 -1.308
N -0.187 0.513 -2.379
Br -2.580 0.969 -0.973
H 2.338 0.663 0.781
H 1.574 2.140 1.389
H 1.505 1.733 -0.329
H -0.194 1.720 2.636
H -2.067 -0.215 1.827
H -0.509 -2.210 1.344
H 0.278 -2.620 -1.338
H 0.765 -1.444 -2.376
H -0.717 1.071 -3.043

Transition state (Å), 142 kJ/mol above it:
C 1.155 1.567 0.474
C 0.039 0.671 0.945
C -0.499 0.885 2.164
O -1.487 0.253 2.801
C -0.404 -0.376 -0.015
S -1.502 -1.708 0.528
O 0.881 -1.317 -0.138
N 1.023 -2.137 -1.318
C -0.766 0.238 -1.342
N -0.022 0.266 -2.354
Br -2.485 1.079 -1.268
H 2.036 0.986 0.204
H 1.434 2.259 1.266
H 0.869 2.155 -0.399
H -0.109 1.706 2.753
H -1.759 -0.517 2.265
H 0.143 -2.013 0.527
H 0.100 -2.563 -1.439
H 1.119 -1.450 -2.061
H -0.440 0.760 -3.136

Product (Å), at -16 kJ/mol:
C 0.458 1.744 0.243
C -0.453 0.661 0.759
C -0.358 0.309 2.083
O -1.032 -0.624 2.710
C -1.331 -0.018 -0.127
S -2.393 -1.250 0.212
O 2.202 -1.030 0.212
N 1.483 -2.027 -0.547
C -1.277 0.400 -1.561
N -0.460 -0.083 -2.379
Br -2.586 1.742 -1.990
H 1.207 1.329 -0.429
H 0.979 2.219 1.071
H -0.100 2.516 -0.287
H 0.348 0.823 2.724
H -1.654 -1.052 2.061
H 3.100 -1.362 0.175
H 0.769 -2.351 0.098
H 0.988 -1.489 -1.254
H -0.563 0.288 -3.319

Bond lengths, start to saddle to product (Å; atoms in order): C5–O7 1.41, 1.60, 3.69; S6–H17 1.34, 1.67, 5.49; O7–H17 2.69, 1.21, 0.96


CC/N=C(\C)NS → CCN/C(C)=N/S ([1,3] hydrogen shift)

Reactant (Å):
C 2.046 0.063 1.436
C 1.172 0.916 0.530
N -0.222 0.569 0.726
C -0.920 0.158 -0.253
C -0.480 -0.051 -1.677
N -2.286 -0.053 0.013
S -3.094 -1.409 -0.593
H 3.092 0.348 1.342
H 1.740 0.182 2.473
H 1.951 -0.991 1.175
H 1.504 0.811 -0.507
H 1.289 1.966 0.803
H -0.042 0.865 -2.065
H -1.321 -0.332 -2.302
H 0.273 -0.836 -1.738
H -2.478 0.136 0.987
H -2.432 -2.401 0.035

Transition state (Å), 165 kJ/mol above it:
C 1.996 0.338 1.506
C 1.019 1.065 0.599
N -0.282 0.429 0.614
C -0.923 -0.069 -0.414
C -0.388 -0.434 -1.751
N -2.202 -0.157 0.011
S -3.315 -1.252 -0.631
H 2.958 0.851 1.526
H 1.607 0.292 2.522
H 2.155 -0.682 1.158
H 1.406 1.098 -0.422
H 0.901 2.097 0.932
H 0.122 0.422 -2.193
H -1.196 -0.752 -2.403
H 0.334 -1.243 -1.659
H -1.534 0.342 1.083
H -2.869 -2.404 -0.094

Product (Å), at -10 kJ/mol:
C 1.828 -0.100 1.139
C 1.079 1.114 0.607
N -0.367 0.950 0.573
C -0.960 -0.012 -0.230
C -0.396 -0.177 -1.610
N -1.990 -0.608 0.251
S -2.876 -1.639 -0.779
H 2.902 0.082 1.160
H 1.501 -0.339 2.151
H 1.642 -0.974 0.515
H 1.426 1.369 -0.393
H 1.282 1.984 1.229
H -0.631 0.704 -2.207
H -0.815 -1.052 -2.098
H 0.685 -0.287 -1.587
H -0.797 0.949 1.487
H -3.723 -2.024 0.176

Changing bonds at start, saddle and product (Å; atoms numbered as listed): N6–H16 1.01, 1.36, 2.32; N3–H16 2.31, 1.34, 1.01